Substituent effects on [R]C1NC(=O)C1C=O ([1,3] hydrogen shift), calculated (gas phase, electronic energies; closed-shell steps only; lowest routes found)

R = methoxycarbonyl: COC(=O)[C@@H]1NC(=O)[C@H]1C=O → COC(=O)[C@@H]1N=C(O)[C@H]1C=O

R,barrier / kJ/mol,reaction energy / kJ/mol
4-(trifluoromethyl)phenyl,272 ± 5,69 ± 5
difluoromethyl,273 ± 3,67 ± 3
H,274 ± 2,71 ± 2
2-oxopropyl,277 ± 3,70 ± 3
methoxycarbonyl,277 ± 3,72 ± 3